Computed reactions, easiest found (gas phase, electronic energies; relative to separate molecules; products apart, ions in contact; closed-shell steps only)

Start: CC[C@@H](CS)[C@](N)(O)COC
1. CCC(CS)C(=O)COC.N; barrier 43.3 ± 0.8 kcal/mol   energy change 9.9 ± 0.8 kcal/mol  (loss of ammonia)
2. CCC(CS)C(=N)COC.O; barrier 54.9 ± 0.8 kcal/mol   energy change 10.4 ± 0.8 kcal/mol  (loss of water)
3. CCCCS.COCC(N)=O; barrier 81.1 ± 0.8 kcal/mol   energy change -2.5 ± 0.8 kcal/mol
4. CCC(CS)C(N)=O.COC; barrier 81.5 ± 0.8 kcal/mol   energy change -0.5 ± 0.8 kcal/mol
5. C/C=C/C(N)(O)COC.CS; barrier 92.6 ± 2.1 kcal/mol   energy change 23.0 ± 0.8 kcal/mol  (loss of methanethiol)

---

Start: C[C@@H]1C[C@H](C)C(C)(C)S1
1. C=CCC(C)C(C)(C)S; barrier 74.2 ± 0.7 kcal/mol   energy change 23.0 ± 0.6 kcal/mol

---

Start: CCC(=O)C[C@@H](Cl)[C@H](C)N
1. CCC(=O)/C=C/C(C)N.Cl; barrier 53.9 ± 0.7 kcal/mol   energy change 18.4 ± 0.7 kcal/mol  (loss of hydrogen chloride)
2. CCC(=O)C/C=C(/C)N.Cl; barrier 55.6 ± 0.7 kcal/mol   energy change 10.6 ± 0.7 kcal/mol  (loss of hydrogen chloride)
3. CC/C(O)=C/[C@@H](Cl)[C@H](C)N; barrier 67.1 ± 0.7 kcal/mol   energy change 9.6 ± 0.7 kcal/mol  ([1,3] hydrogen shift)
4. CCC(=O)C[C-](Cl)C(C)[NH3+]; barrier 68.3 ± 0.7 kcal/mol   energy change 60.0 ± 0.7 kcal/mol  ([1,3] hydrogen shift)
5. C.CCC(=O)CC(Cl)C=N; barrier 88.1 ± 2.1 kcal/mol   energy change 17.8 ± 0.7 kcal/mol  (loss of methane)
6. C=C.C[C@H](N)[C@H](Cl)CC=O; barrier 88.6 ± 0.8 kcal/mol   energy change 34.2 ± 0.7 kcal/mol  (loss of ethylene)
7. CC=N.CCC(=O)CCCl; barrier 105.0 ± 0.7 kcal/mol   energy change 20.7 ± 0.7 kcal/mol

---

Start: CCC(Br)OC(C)(C)F
1. Br.C/C=C/OC(C)(C)F; barrier 38.5 ± 0.6 kcal/mol   energy change 21.9 ± 0.7 kcal/mol  (loss of hydrogen bromide)
2. Br.C/C=C\OC(C)(C)F; barrier 41.9 ± 0.6 kcal/mol   energy change 21.2 ± 0.6 kcal/mol  (loss of hydrogen bromide)
3. C=C(C)OC(Br)CC.F; barrier 57.9 ± 0.6 kcal/mol   energy change 23.4 ± 0.6 kcal/mol  (loss of hydrogen fluoride)
4. CC(Br)COC(C)(C)F; barrier 64.7 ± 0.6 kcal/mol   energy change 1.3 ± 0.6 kcal/mol
5. C=C(C)F.CCC(O)Br; barrier 70.6 ± 0.6 kcal/mol   energy change 24.8 ± 0.6 kcal/mol
6. CC(C)=O.CCC(F)Br; barrier 84.3 ± 0.6 kcal/mol   energy change 13.6 ± 0.6 kcal/mol  (loss of acetone)

---

Start: O=S1NC=NO1
1. OS1=NC=NO1; barrier 39.1 ± 0.4 kcal/mol   energy change 14.2 ± 0.4 kcal/mol  ([1,3] hydrogen shift)
2. N=C=N.O=S=O; barrier 40.3 ± 0.4 kcal/mol   energy change -27.1 ± 0.4 kcal/mol  (loss of sulfur dioxide)
3. O=NC1NS1=O; barrier 54.0 ± 0.4 kcal/mol   energy change 42.5 ± 0.4 kcal/mol  ([1,3] shift of a group)

---

Start: CSC(C)SNC=S
1. CSC(C)S/N=C/S; barrier 37.7 ± 0.6 kcal/mol   energy change 8.1 ± 0.6 kcal/mol  ([1,3] hydrogen shift)
2. CSC(C)=S.N=CS; barrier 47.5 ± 0.6 kcal/mol   energy change 11.5 ± 0.6 kcal/mol
3. CC=S.CSSC=N; barrier 53.8 ± 2.1 kcal/mol   energy change 16.0 ± 0.6 kcal/mol
4. C/C=[S+]\C.S=CN[S-]; barrier 58.1 ± 2.1 kcal/mol   energy change 54.5 ± 2.1 kcal/mol  (dissociation)
5. CS[C@@H]1NS[C@@H](C)S1; barrier 67.2 ± 0.6 kcal/mol   energy change -2.3 ± 0.6 kcal/mol
6. CSC(C)=S.NC=S; barrier 72.1 ± 0.6 kcal/mol   energy change 0.4 ± 0.6 kcal/mol
7. CS[C@@H]1C[C@@H](S)NS1; barrier 79.6 ± 0.6 kcal/mol   energy change 0.4 ± 0.6 kcal/mol

---

Start: C=CC(=C)/C=C(\O)CO
1. C=C/C(C)=C/C(=O)CO; barrier 24.2 ± 0.4 kcal/mol   energy change -12.6 ± 0.4 kcal/mol  ([1,5] hydrogen shift)

---

Start: COC(C)(S)/C=C/CO
1. CC(=S)/C=C/CO.CO; barrier 36.5 ± 0.6 kcal/mol   energy change 9.9 ± 0.6 kcal/mol  (loss of methanol)
2. C/C(S)=C\CCO.C=O; barrier 49.4 ± 0.6 kcal/mol   energy change 10.3 ± 0.6 kcal/mol  (loss of formaldehyde)
3. CO[C@@]1(C)S[C@@H]1CCO; barrier 60.1 ± 0.6 kcal/mol   energy change -6.4 ± 0.6 kcal/mol
4. C=C=CC(C)(S)OC.O; barrier 81.7 ± 0.6 kcal/mol   energy change 22.8 ± 0.6 kcal/mol  (loss of water)

---

Start: C=C/C(N)=C(/C#N)CC(C)S
1. C=CC(=N)C(=C=N)CC(C)S; barrier 56.3 ± 0.8 kcal/mol   energy change 26.6 ± 0.8 kcal/mol  ([1,5] hydrogen shift)
2. C=C/C(N)=C1\CC(C)SC1=N; barrier 66.2 ± 0.8 kcal/mol   energy change -9.2 ± 0.8 kcal/mol
3. C.C=C/C(N)=C(/C#N)CC=S; barrier 92.2 ± 2.1 kcal/mol   energy change 20.8 ± 0.8 kcal/mol  (loss of methane)

---

Start: C=CCN(CC)C(C)=C(C)C
1. C=CCC(C)(C)/C(C)=N/CC; barrier 35.3 ± 0.8 kcal/mol   energy change -12.8 ± 0.8 kcal/mol  ([3,3] sigmatropic shift)
2. C=C.C=CC/N=C(\C)C(C)C; barrier 52.7 ± 0.8 kcal/mol   energy change 14.7 ± 0.8 kcal/mol  (loss of ethylene)
3. C=C.C=CC/N=C(/C)C(C)C; barrier 61.5 ± 0.8 kcal/mol   energy change 16.5 ± 0.8 kcal/mol  (loss of ethylene)

---

Start: CO[C@@H](O)[Si@H](C)[C@@H](C)S
1. CO[Si@@](C)(CO)[C@@H](C)S; barrier 52.9 ± 0.6 kcal/mol   energy change -34.6 ± 0.6 kcal/mol
2. C=C[Si@@H](C)[C@H](O)OC.S; barrier 68.4 ± 0.7 kcal/mol   energy change 22.0 ± 0.6 kcal/mol  (loss of hydrogen sulfide)
3. CO[C@@H](O)[Si@@H](S)C(C)C; barrier 69.6 ± 0.6 kcal/mol   energy change -15.1 ± 0.6 kcal/mol
4. CCS.CO[C@H]1O[Si@H]1C; barrier 71.2 ± 0.6 kcal/mol   energy change 16.4 ± 0.6 kcal/mol

---

Start: CPC(C)C.CSC(N)F
1. CPC(C)C.CS.N=CF; barrier 75.3 ± 0.7 kcal/mol   energy change 17.5 ± 0.7 kcal/mol  (loss of methanethiol)